[R]C1CC(=O)NC1=O: calculated barriers against R (gas phase, electronic energies; closed-shell steps only; lowest routes found; machine-learned potential)

R = 2-furyl: O=C1CC(c2ccco2)C(=O)N1 → CC(C(=O)N=C=O)c1ccco1

R,barrier / kJ/mol,reaction energy / kJ/mol
cyanomethyl,457 ± 3,72 ± 3
4-methylphenyl,458 ± 4,72 ± 4
H,458 ± 2,74 ± 2
bromo,461 ± 2,66 ± 2
fluoro,460 ± 2,58 ± 2
methoxycarbonyl,453 ± 3,77 ± 3
difluoromethyl,457 ± 3,79 ± 3
hydroxymethyl,453 ± 3,83 ± 3
allyl,460 ± 3,79 ± 3
hydroxy,454 ± 2,65 ± 2
acetoxy,346 ± 3,65 ± 3
phenoxy,460 ± 4,56 ± 4
aminomethyl,462 ± 3,80 ± 3
cyclopropyl,456 ± 3,75 ± 3
acetyl,453 ± 3,86 ± 3
cyclobutyl,456 ± 3,76 ± 3
4-fluorophenyl,458 ± 4,71 ± 4
chloromethyl,453 ± 3,78 ± 3
4-methoxyphenyl,457 ± 4,72 ± 4
methyl,458 ± 2,77 ± 2
2-thienyl,457 ± 4,72 ± 4
carbamoyl,454 ± 3,89 ± 3
acetamido,453 ± 3,73 ± 3
silyl,455 ± 2,76 ± 2
4-(trifluoromethyl)phenyl,460 ± 5,71 ± 5
chloro,460 ± 2,67 ± 2
tert-butyl,456 ± 3,84 ± 3
isopropenyl,457 ± 3,81 ± 3
trimethylsilyl,452 ± 3,80 ± 3
2-oxopropyl,465 ± 3,77 ± 3
trifluoromethyl,462 ± 3,76 ± 3
isopropyl,456 ± 3,80 ± 3
benzyl,461 ± 4,80 ± 4
carboxymethyl,459 ± 3,77 ± 3
methylthio,459 ± 3,73 ± 3
cyano,462 ± 3,69 ± 3
phenyl,458 ± 4,72 ± 4
fluoromethyl,456 ± 3,78 ± 3
2-furyl,456 ± 4,75 ± 4
ethyl,458 ± 3,77 ± 3
formyl,457 ± 3,82 ± 3
methoxy,461 ± 3,63 ± 3